Computed reactions and barriers (electronic energies, gas phase; products apart; ±0.03 eV)

reactant: C/C(C=N)=C1\N[CH:1](O)[S:2]1
product: C/C(C=N)=C(\[NH+]=[CH:1]\O)[S-:2]
bonds: broken C1-S2
barrier: 1.43 eV
reaction energy: 0.87 eV

reactant: C/C(C=N)=C1\N[CH:1]([OH:2])[S:3]1
product: C/C(C=N)=C(\N[CH:1]=[O:2])[SH:3]
bonds: broken C1-S3, O2-H4; formed S3-H4
barrier: 1.56 eV
reaction energy: -0.48 eV

reactant: C/C(C=N)=C1/S[CH:2]([OH:3])[NH:1]1
product: C/C(C=N)=C1/S[CH:2]=[N:1]1.[OH2:3]
bonds: broken N1-H4, C2-O3; formed O3-H4
barrier: 2.58 eV
reaction energy: 0.74 eV